Calculated reactions (gas phase, no zero-point energy; reactants and products apart; closed-shell steps only; ±0.7 kcal/mol)

C[C@@H]1CC[C@:2]1(C(F)=C=[CH2:1])[Cl:3] → CC1CC/[C:2]1=C(\F)C#[CH:1].[ClH:3] (loss of hydrogen chloride): broken C1-H4, C2-Cl3; formed Cl3-H4; ΔE 18 kcal/mol; activation energy 50 kcal/mol

CN(C)O[CH:2]=[S:3].NB[CH2:1]N → CN(C)O[C@@H:2]([C@H:1](N)BN)[SH:3] (addition): broken C1-H4; formed C1-C2, H4-S3; ΔE -16 kcal/mol; activation energy 58 kcal/mol